Calculated relative energies of isomers, kJ/mol (gas phase, electronic energies; best shapes found; from a machine-learned potential)

CC1=C(CF)/C(=N\O)CC1C  0
CC1=CCCC(NO)=C1CF  54 ± 3
C=C/C(C)=C(/CF)C(=C)NO  139 ± 3

CCC(O)(CS)SBr  0
CCC(Br)(CS)SO  47 ± 2
CCCC(S)(Br)SO  55 ± 2
CC[C-](CS)[S+](O)Br  100 ± 2

CCN1CC(C)C=N1  0
CC/N=N/C=C(C)C  46 ± 2
CC[NH+]1CC(C)=C[N-]1  152 ± 2
CCN1CC(C)[C]N1  164 ± 2

CC(C)CCCC=O  0
CC1CCCCOC1  14 ± 1
C=C(C)CCCCO  45 ± 1
C=CCCC(C)CO  56 ± 1

CC(=C=O)NC(F)=C=O  0
Cc1[o+][c-]c(F)oc1=N  156 ± 3
CC1(OC#CF)NC1=O  200 ± 3

CN1N=CC(=O)C1(N)S  0
CN1N[C@H]2N[C@]1(S)C2=O  159 ± 3
C[NH+]1NC2NC1([S-])C2=O  214 ± 3
CN1N[C@H]2N3[C@]1(S)[C@@]23O  235 ± 3